Computed barriers for different R in [R]CO with hydrogen cyanide (gas phase, no zero-point energy; relative to separate molecules; closed-shell steps only; lowest routes found; from a machine-learned potential, ±0.5 kcal/mol)

R = formyl: C#N.O=CCO → O=CC/N=C\O

| R | barrier (kcal/mol) | reaction energy (kcal/mol) |
|---|---|---|
| trimethylsilyl | 74.4 | -18.4 |
| isopropyl | 76.2 | -15.2 |
| H | 77.5 | -15.7 |
| hydroxymethyl | 77.7 | -16.7 |
| formyl | 81.0 | -13.7 |
| methoxymethyl | 82.5 | -12.1 |
| difluoromethyl | 82.8 | -14.2 |